Computed reactions, easiest found (electronic energies, gas phase; reactants and products apart; closed-shell steps only)

reaction, reaction energy, barrier (kcal/mol)
C/C=C\[Si](Cl)(CC)OC>>C=O.CC/C=[Si](\Cl)CC  76.4 ± 0.6  76.6 ± 0.7
C/C=C\[Si](Cl)(CC)OC>>C/C=C\[SiH](Cl)CC.C=O  53.7 ± 0.6  78.3 ± 0.6
C/C=C\[Si](Cl)(CC)OC>>C=C/C=[Si](\Cl)OC.CC  58.0 ± 0.6  81.4 ± 0.7
C/C=C\[Si](Cl)(CC)OC>>CC[Si@@]1(Cl)C[C@H](C)CO1  -17.0 ± 0.6  97.2 ± 0.6
C/C=C\[Si](Cl)(CC)OC>>CO[Si@@]1(Cl)CC[C@H](C)C1  -13.5 ± 0.6  97.8 ± 0.7
C#N.COCC=N>>CO/C=C/NC=N  -13.8 ± 0.5  41.3 ± 0.5
C#N.COCC=N>>COC/C=N/C=N  -9.7 ± 0.5  51.8 ± 0.5
C#N.COCC=N>>C=NN/C=C/OC  16.3 ± 0.5  52.1 ± 0.5
C=C=C(C)C#CC(O)(O)P>>C=CC(C)=C=C1PC1(O)O  -10.6 ± 0.7  42.1 ± 0.7
C=C=C(C)C#CC(O)(O)P>>C#CC(C)=C=C.O=C(O)P  -3.3 ± 0.7  63.1 ± 0.7
C=C=C(C)C#CC(O)(O)P>>C=C(O)C(C)=C=C=C(O)P  -13.4 ± 0.7  68.5 ± 0.7
CC#CC=N.CCO>>CCOC(C)=C=CN  -16.9 ± 0.6  33.0 ± 0.6
CC#CC=N.CCO>>C/C=C(\C=N)OCC  -32.0 ± 0.6  49.1 ± 0.6
COC=N.c1ccoc1>>CO[C@@H]1N[C@H]2C=C[C@@H]1O2  8.6 ± 0.6  41.2 ± 0.6
COC=N.c1ccoc1>>COC(=N)C1C=CCO1  -7.8 ± 0.7  57.9 ± 0.6
COC=N.c1ccoc1>>CO/C=N/C1C=CCO1  -1.9 ± 0.6  63.0 ± 0.7
COC=N.c1ccoc1>>CO/C=N/C1C=COC1  -0.1 ± 0.6  63.9 ± 0.7
COC=N.c1ccoc1>>COC(N)c1ccco1  -11.2 ± 0.6  67.8 ± 0.6
COC=N.c1ccoc1>>N=COCC1C=CCO1  -4.3 ± 0.6  67.9 ± 0.7
COC=N.c1ccoc1>>CO[C@@H]1OC=C[C@@H]1C=N  0.3 ± 0.6  74.2 ± 0.7
N=CBr.NN>>Br.N=CNN  -12.6 ± 0.4  14.9 ± 0.3
N=CC(F)F.P>>NC(P)C(F)F  -22.2 ± 0.4  38.6 ± 2.0
C[C@@H]([SiH3])[C@H](F)/N=C\ON(C)C>>CC([SiH3])/C(F)=N/C=O.CNC  -29.6 ± 0.8  43.8 ± 2.1